Addition, calculated (electronic energies, gas phase; relative to separate molecules; closed-shell steps only)

(barrier, reaction energy; kcal/mol)
C#CCC(=O)C=C.O>>C#CC/C(O)=C/CO  29 ± 1  -4 ± 1
CC(=O)/C=C/Cl.c1cc[nH]c1>>C/C(O)=C/C(Cl)c1cc[nH]c1  34 ± 1  -17 ± 1
Cc1nccn1C.NCC(O)S>>CC1=N[C@H](S[C@H](O)CN)CN1C  36 ± 1  -2 ± 1
CC(=O)/C=C/Oc1ccccc1.Cl>>CC(=O)/C=C/O[C@H]1C=CC=C[C@@H]1Cl  59 ± 1  17 ± 1
C=CC(=O)CC(C)C.S>>CC(C)C/C(O)=C/CS  22 ± 1  -11 ± 1
C#CCC(=O)C=C.O>>C=CC(=O)C/C=C/O  53 ± 1  -28 ± 1
CC(=O)/C=C/CC#N.[SiH4]>>C/C(=C\CCC#N)O[SiH3]  58 ± 1  -40 ± 1
N=C(O)C(N)=O.O=N[C@H]1C[C@@H]1O>>N=C(O)[C@](N)(O)O[C@H]1C[C@@H]1N=O  38 ± 1  6 ± 1
CC(=O)/C=C/C(=O)O.NN>>CC(O)(/C=C/C(=O)O)NN  30 ± 1  -13 ± 1
C=CC(=O)COc1ccccc1.O>>C=CC(=O)COC1(O)C=CC=CC1  69 ± 1  16 ± 1
C=CC(=O)CC(F)(F)F.P>>O=C(CCP)CC(F)(F)F  41 ± 1  -25 ± 1
CC(=O)/C=C/C(C)=O.CC(=O)O>>CC(=O)/C=C/C(C)(O)CC(=O)O  66 ± 2  -11 ± 1
C=CC(=O)CCCl.C=P>>C=C=C(CCCl)OPC  35 ± 1  -10 ± 1
CC(=O)/C=C/C(C)C.O>>CC(=O)CC(O)C(C)C  52 ± 1  -13 ± 1
C=C/C=C/C(C)=O.F>>C=CCC(F)C(C)=O  55 ± 1  -6 ± 1
CC(=O)/C=C/CO.CC(=O)O>>CC(=O)OC(CCO)C(C)=O  40 ± 1  -14 ± 1
C=CC(=O)CC=O.C=P>>C=PCCC(=O)CC=O  23 ± 1  -27 ± 1
C#N.CC(=O)/C=C/CCl>>C=C(/C=C/CCl)OC=N  38 ± 1  3 ± 1
BO.CC(=O)/C=C\C=O>>C/C(=C/CC=O)OBO  19 ± 1  -53 ± 1
C=CC(=O)CC.F>>CCC(=O)C(C)F  49 ± 1  -14 ± 1